Lowest calculated barriers found (gas phase, electronic energies; relative to separate molecules; products apart, ions in contact; closed-shell steps only)

# FC1=CN=NC1.NC1=N[C]SC1
- Fc1cn[n-]c1.[NH2+]=C1CSC=N1: barrier 1.3 ± 0.8 kcal/mol   reaction energy -34.2 ± 0.9 kcal/mol
- N[C@@]12CS[C]N1[C@]1(F)C=NN2C1: barrier 21.5 ± 0.9 kcal/mol   reaction energy -14.4 ± 0.8 kcal/mol


# CO[C@@]1(Cl)C[C@@H](C)CC1=O
- C=O.CC1CC(O)=C(Cl)C1: barrier 63.5 ± 0.7 kcal/mol   reaction energy 21.1 ± 0.7 kcal/mol
- CO[C@H]1C(=O)C[C@H](C)[C@H]1Cl: barrier 67.4 ± 0.7 kcal/mol   reaction energy 4.5 ± 0.7 kcal/mol
- C=CCC(Cl)(OC)C(=C)O: barrier 74.5 ± 0.7 kcal/mol   reaction energy 29.8 ± 0.7 kcal/mol
- CC1CC(=O)C(=O)C1.CCl: barrier 76.5 ± 0.7 kcal/mol   reaction energy 9.3 ± 0.7 kcal/mol
- C[C@H]1C[C@@]2(O)CO[C@@]2(Cl)C1: barrier 81.3 ± 2.1 kcal/mol   reaction energy 7.5 ± 0.7 kcal/mol
- C=C(C)CC(Cl)(C=O)OC: barrier 85.3 ± 0.7 kcal/mol   reaction energy 22.7 ± 0.7 kcal/mol
- CO[C@@]1(Cl)C[C@@H](C)[C@@H]1C=O: barrier 90.2 ± 2.1 kcal/mol   reaction energy 21.0 ± 0.7 kcal/mol
- C=C(C)C/C(O)=C(/Cl)OC: barrier 93.2 ± 2.1 kcal/mol   reaction energy 29.1 ± 0.7 kcal/mol


# CC1=C(F)BC1
- CC1=C(BF)C1: barrier 78.8 ± 0.4 kcal/mol   reaction energy -21.3 ± 0.4 kcal/mol


# C=C1SC(P)=C(C)C1=O
- C=C1S[C@@H]2P[C@]2(C)C1=O: barrier 47.7 ± 2.1 kcal/mol   reaction energy 3.8 ± 0.6 kcal/mol
- C=C1[SH+]C(=P)C(C)=C1[O-]: barrier 60.1 ± 0.7 kcal/mol   reaction energy 44.7 ± 0.7 kcal/mol
- CC1=[S+]C(=P)C(C)=C1[O-]: barrier 68.9 ± 0.7 kcal/mol   reaction energy 15.6 ± 2.1 kcal/mol
- C=C1O/C1=C(\C)C(P)=S: barrier 73.2 ± 0.6 kcal/mol   reaction energy 61.0 ± 0.6 kcal/mol
- C=C1C(P)=[S+]C(C)=C1[O-]: barrier 91.7 ± 0.7 kcal/mol   reaction energy 25.8 ± 2.1 kcal/mol


# C=C(S)C(C)/C(=C\C)CO
- C=C[C@@]1(CO)[C@H](C)[C@]1(C)S: barrier 43.6 ± 0.7 kcal/mol   reaction energy 7.0 ± 0.7 kcal/mol
- C=C1S[C@@](CC)(CO)[C@H]1C: barrier 45.2 ± 2.1 kcal/mol   reaction energy -7.5 ± 0.7 kcal/mol
- C/C=C(/CC)CO.C=C=S: barrier 46.5 ± 0.7 kcal/mol   reaction energy 25.1 ± 0.7 kcal/mol
- C/C=C1/CO[C@@](C)(S)[C@H]1C: barrier 52.2 ± 0.7 kcal/mol   reaction energy -14.0 ± 0.7 kcal/mol
- C/C=C(/CO)C(C)C(C)=S: barrier 55.9 ± 0.7 kcal/mol   reaction energy -3.8 ± 0.7 kcal/mol
- C#CS.C/C=C(/CC)CO: barrier 73.1 ± 0.7 kcal/mol   reaction energy 40.8 ± 0.7 kcal/mol
- C=CC(=C)C(C)C(=C)S.O: barrier 83.4 ± 0.7 kcal/mol   reaction energy 8.6 ± 0.7 kcal/mol


# CC(C)[C@@H](C)[C@H](C)[C@H](C)N
- C/C=C(/C)C(C)C(C)C.N: barrier 76.3 ± 0.7 kcal/mol   reaction energy 10.8 ± 0.7 kcal/mol